Calculated relative energies of isomers, kcal/mol (gas phase, no zero-point energy; best shapes found; ±0.5 kcal/mol)

C=C/N=C(Br)\C=C/C < C/C=C1/C(Br)=NC1C < CC=C=C(Br)/N=C/C < CC#C/C(Br)=N\CC < C=CNC(Br)=C=CC < C=CC1=C(Br)N1CC
0.0, 2.0, 11.6, 11.8, 19.1, 55.2

---

N=C(F)C(Br)C=O < FC1=NOC(Br)C1 < FC1=NOCC1Br < C/C(Br)=C(/F)N=O < C=C(Br)C(F)N=O
0.0, 29.7, 33.9, 54.1, 59.7

---

CC1COC(C)(C)C1 < C=C(C)CC(C)(C)O < CC1(C)CC(C)(C)O1 < CC1(C)CC1(C)CO
0.0, 7.5, 9.6, 20.0

---

O=C(Br)C=S < O=CC(=S)Br < Br[C@]12O[C@H]1S2
0.0, 4.3, 61.3